Calculated start, saddle point and product (electronic energies, gas phase; from a machine-learned potential, ±0.7 kcal/mol)

C#C/C(C)=C(\F)C(C)N=O → C#CC(C)=C=C(C)N=O.F (loss of hydrogen fluoride)

Start (Å)
C 0.718 -1.376 3.379
C 0.437 -0.865 2.323
C 0.137 -0.190 1.101
C 0.556 1.250 1.006
C -0.482 -0.851 0.115
F -0.803 -2.145 0.301
C -0.887 -0.357 -1.238
C 0.257 -0.154 -2.210
N -1.788 0.845 -1.059
O -1.526 1.759 -1.797
H 0.955 -1.843 4.302
H 0.043 1.836 1.769
H 1.626 1.333 1.191
H 0.339 1.685 0.037
H -1.589 -1.102 -1.623
H 0.936 0.619 -1.860
H -0.116 0.138 -3.190
H 0.810 -1.085 -2.307

Saddle point (Å), 68.5 kcal/mol above the start
C 0.367 -1.746 3.241
C 0.300 -1.016 2.285
C 0.268 -0.092 1.206
C 0.914 1.260 1.394
C -0.293 -0.332 0.037
F -1.003 -1.955 0.021
C -0.739 0.009 -1.244
C 0.170 -0.018 -2.446
N -1.861 0.903 -1.221
O -2.053 1.466 -2.284
H 0.410 -2.409 4.069
H 0.427 1.775 2.220
H 1.966 1.129 1.641
H 0.824 1.864 0.496
H -1.259 -1.283 -0.919
H 0.677 0.940 -2.569
H -0.409 -0.200 -3.348
H 0.915 -0.801 -2.336

Product (Å), 14.1 kcal/mol from the start
C -0.423 -1.690 2.615
C -0.136 -0.731 1.937
C 0.250 0.397 1.142
C 1.182 1.411 1.755
C -0.207 0.484 -0.086
F 0.257 -2.806 -0.301
C -0.687 0.548 -1.308
C -0.085 -0.069 -2.527
N -1.936 1.282 -1.415
O -2.365 1.310 -2.550
H -0.696 -2.519 3.221
H 0.721 1.848 2.640
H 2.108 0.927 2.062
H 1.406 2.200 1.042
H 0.072 -2.423 0.522
H 0.122 0.696 -3.273
H -0.791 -0.772 -2.966
H 0.828 -0.596 -2.269

Bond lengths, start to saddle to product (Å; atoms in order): C5–F6 1.35, 1.77, 3.33; C7–H15 1.09, 1.43, 3.57; F6–H15 2.33, 1.18, 0.93